Calculated relative energies of isomers, kcal/mol (electronic energies, gas phase; best shapes found; machine-learned potential, ±0.6 kcal/mol)

C=CC1=NCCCS1  0.0
C/C=C1\N=CCCS1  0.7
C/C=C1/SCC2CN12  18.1
C=C=C1NCCCS1  24.9
CC=C=NCCC=S  31.8
C=CSC(C=C)N=C  33.4
C=C=C=NCCCS  47.2
C=C[C-]1N=CCC[SH+]1  56.9

---

C[C@H]1CO[C@@](C)(C=N)C1  0.0
C=C(C)CC(C)(O)C=N  6.0
C=C(C=N)CC(C)CO  11.4

---

C/N=C(\C)COC=S  0.0
CC1=COCSN1C  6.1
C=C1[CH-]OCS[NH+]1C  76.1

---

CO/N=C(/C)C(C)CO  0.0
CON[C@H]1COC[C@H]1C  9.5
C=C(NOC)C(C)CO  13.1